Calculated reaction energies (gas phase, electronic energies; ±2 kJ/mol)

Reactant: BC(C)C(O)=C=C=C
Product: BC(=C)C1=C(O)C1C
Reaction energy: 29 kJ/mol

Reactant: BC(C)C(O)=C=C=C
Product: BC(C)C(=O)C=C=C
Reaction energy: -82 kJ/mol